Calculated relative energies of isomers, kcal/mol (gas phase, electronic energies; best shapes found; machine-learned potential, ±0.5 kcal/mol)

isomer,energy
NS(=O)(=O)CBr,0.0
N=S(=O)(O)CBr,25.9
NS(=O)(O)=CBr,48.7
NS1(=O)(Br)CO1,59.3

isomer,energy
CNCC(=N/N)/C(N)=C/S,0.0
CNC[C@@]1(N=N)[C@@H](N)[C@H]1S,18.2
CNC1/C(=C(/N)CS)N1N,31.1

isomer,energy
C1OP2NC1CS2,0.0
NP1OC=CCS1,8.9
COP1N=CCS1,12.4
CSP1N=CCO1,14.2
SCC1COP=N1,21.9

isomer,energy
COC(O)(Br)C=N,0.0
COC(Br)/C=[NH+]/[O-],45.9
CO/C(Br)=C/NO,50.2
COC(Br)[C]NO,70.0